Computed barriers and reaction energies (gas phase, electronic energies; products apart; closed-shell steps only; from a machine-learned potential, ±3 kJ/mol)

reactant: CCC=[C:1]=C=C(C)B(C)[NH2:2]
product: CC/C=[C:1]1/[C-]=C(C)B(C)[NH2+:2]1
bonds: formed C1–N2
barrier: 223 kJ/mol
reaction energy: +201 kJ/mol

reactant: CCC=C=C=C(C)[B:1]([CH3:2])[NH2:3]
product: CCC=C=C=C(C)[B:1]=[NH:3].[CH4:2]
bonds: broken B1–C2, N3–H4; formed C2–H4
barrier: 348 kJ/mol
reaction energy: +147 kJ/mol


reactant: O[C@H]1[C@H](Cl)[N:3]([O:2][CH3:1])C=[N:4]1
product: O[C@H]1[C@H](Cl)[N:3]=C[NH:4]1.[CH2:1]=[O:2]
bonds: broken C1–H5, O2–N3; formed N4–H5
barrier: 184 kJ/mol
reaction energy: -99 kJ/mol


reactant: C[CH2:1]C(=N)[C:2]#C/N=[CH:3]\CN
product: C[C@@H:1]1C(=N)[CH:2]=C=N[C@@H:3]1CN
bonds: broken C1–H4; formed C1–C3, C2–H4
barrier: 488 kJ/mol
reaction energy: -2 kJ/mol


reactant: N=CC#C[C:1](F)(N=[O:2])[O:3][S:4]F
product: N=CC#C/[C:1](F)=N\[O:2][S:4](F)=[O:3]
bonds: broken C1–O3; formed O2–S4
barrier: 50 kJ/mol
reaction energy: -157 kJ/mol

reactant: N=C[C:1]#C[C:2](N=O)(OSF)[F:3]
product: N=C[C:1](=C=[C:2](N=O)OSF)[F:3]
bonds: broken C2–F3; formed C1–F3
barrier: 267 kJ/mol
reaction energy: +4 kJ/mol